Ring opening: 5 computed examples (gas phase, electronic energies)

(reaction energy; kJ/mol)
- C=C1C2=C=N[C@H](O2)[C@@H]1C → C=C1[C-](C#N)[O+]=CC1C: -285 ± 9
- OC1C=CS1 → O/C=C/C=S: -43 ± 2
- OC(=C=C(F)Cl)C1C=CC1 → C=C/C=C/C(O)=C=C(F)Cl: -59 ± 3
- N=C=C1CN1 → C=C([NH-])C#[NH+]: +50 ± 1
- C[C@H]1CC(=C=O)[C@@H]1N → CC(C=[NH2+])CC#C[O-]: +155 ± 2